Ring closure (ring of 4): 12 computed examples (gas phase, no zero-point energy; closed-shell steps only)

reaction energy in kJ/mol
C=C(C)C(=C=O)/C=C/C | C/C=C/C1=C(C)CC1=O | -23 ± 2
C=C(C)C(=C=O)/C=C/C | C=C(C)C1=CC(C)C1=O | -7 ± 2
C=C(Br)/N=C(/C)C=O | CC1(C=O)CC(Br)=N1 | -1 ± 2
C=NC1=C=C(C)NCC1 | CC1=C2CN=C2CCN1 | -104 ± 3
C=C(C)C1=C[C@@]2(N)O[C@H]2S1 | CC1=C2S[C@@H]3O[C@]3(N)[C@@H]2C1 | 67 ± 3
C=N/C(N)=C\OC(=O)CC | CCC(=O)OC1CN=C1N | -39 ± 3
C=C(O)/C(N)=C/Cl | NC1=C(O)CC1Cl | 34 ± 2
C=CC(=C)NC | CNC1=CCC1 | 37 ± 2
C=C(CCl)C(=O)C(=O)Cl | O=C(Cl)C1=C(CCl)CO1 | 91 ± 3
CCOC(=C/Br)/C(C)=N/C | CCOC1=C(C)N(C)C1Br | 45 ± 3
C=C(N=O)C(C)O | CC(O)C1=NOC1 | -3 ± 9
CC(=O)C1=CSC1 | CC1=C2CSC2O1 | 188 ± 2